Ring closure (ring of 6), calculated (gas phase, no zero-point energy; machine-learned potential)

(barrier; kJ/mol)
C=C/C=C(/NO)C(=C)C>>CC1=C(NO)C=CCC1  129 ± 3
C=NC#CC(N)=C=N>>N=C1CN=C=C=C1N  171 ± 3
C#CN=C=C=C=C=O>>O=C=C1C#CN=C=C1  214 ± 9
O=C=C(Cl)C#CC(=O)O>>O=C1OC(O)=C=C=C1Cl  156 ± 3